Calculated reactions, lowest barriers found (gas phase, electronic energies; products apart; ±3 kJ/mol)

reaction, barrier, reaction energy (kJ/mol)
CC/N=N\C(N)=C(/C)O -> C/C=N/N=C(/N)C(C)O | 145 | -96
CC/N=N\C(N)=C(/C)O -> C/C(O)=C/N.CC=[N+]=[N-] | 232 | 48